Calculated reactions, lowest barriers found (electronic energies, gas phase; relative to separate molecules; ±0.04 eV)

Reactions of C1CNSSC1.C=C(S)C(C)F
  C[C@H](F)[C@@H](S)CN1CCCSS1   barrier 1.94 eV, energy change -0.64 eV  (addition)
  C[C@H](F)[C@H](S)C[C@@H]1CCNSS1   barrier 3.80 eV, energy change -0.88 eV  (addition)